Computed reactant, transition state and product (electronic energies, gas phase; from a machine-learned potential, ±0.6 kcal/mol)

N#COC1C=CCN1 → O=C=NC1C=CNC1 ([3,3] sigmatropic shift)

Reactant (Å):
N -1.808 -1.973 -0.687
C -1.555 -1.396 0.290
O -1.287 -0.737 1.358
C -0.217 0.366 1.126
C 1.080 -0.311 0.849
C 1.381 -0.178 -0.442
C 0.369 0.678 -1.136
N -0.444 1.141 -0.014
H -0.337 0.888 2.068
H 1.609 -0.885 1.592
H 2.227 -0.615 -0.948
H 0.833 1.525 -1.643
H -0.195 0.098 -1.869
H -1.387 1.442 -0.195

Transition state (Å), 5.2 kcal/mol above it:
N -0.625 -2.009 -0.761
C -1.106 -1.740 0.300
O -1.483 -1.358 1.384
C 0.016 0.763 1.132
C 1.053 -0.138 0.839
C 1.018 -0.348 -0.517
C 0.136 0.677 -1.147
N -0.511 1.253 0.025
H -0.342 1.069 2.101
H 1.605 -0.693 1.574
H 1.673 -0.977 -1.092
H 0.735 1.443 -1.651
H -0.585 0.247 -1.835
H -1.316 1.851 -0.005

Product (Å), at -20.8 kcal/mol:
N -0.221 -1.769 -0.371
C -1.107 -2.021 0.410
O -1.976 -2.389 1.101
C 0.250 1.027 1.088
C 1.031 -0.037 0.852
C 0.654 -0.602 -0.493
C -0.080 0.589 -1.127
N -0.618 1.307 0.031
H 0.192 1.615 1.991
H 1.689 -0.518 1.556
H 1.496 -0.917 -1.102
H 0.652 1.203 -1.659
H -0.863 0.272 -1.810
H -0.833 2.279 -0.119

Changing bonds at start, saddle and product (Å; atoms numbered as listed): O3–C4 1.55, 2.61, 4.08; N1–C6 3.67, 2.35, 1.46


N#CC(=O)C1(F)CC1=O → N#CC1=C(F)CC(=O)O1 ([1,3] shift of a group)

Reactant (Å):
N 2.983 -1.704 -0.745
C 2.063 -1.251 -0.209
C 0.882 -0.704 0.476
O 0.693 -0.886 1.652
C -0.033 0.094 -0.375
F 0.190 -0.010 -1.706
C -1.497 0.237 0.117
C -0.602 1.385 0.172
O -0.400 2.536 0.371
H -1.723 -0.304 1.028
H -2.251 0.243 -0.660

Transition state (Å), 12.3 kcal/mol above it:
N 3.130 -1.533 -0.644
C 2.141 -1.113 -0.216
C 0.890 -0.590 0.338
O 0.743 -0.420 1.565
C -0.127 -0.237 -0.549
F -0.057 -0.346 -1.887
C -1.436 0.177 0.068
C -0.707 1.334 0.476
O -0.263 2.342 0.787
H -1.845 -0.437 0.870
H -2.165 0.460 -0.688

Product (Å), at -43.8 kcal/mol:
N 3.252 -1.374 -0.654
C 2.223 -0.910 -0.401
C 0.955 -0.352 -0.102
O 0.869 0.528 0.970
C -0.225 -0.536 -0.697
F -0.462 -1.310 -1.737
C -1.268 0.269 -0.018
C -0.451 0.937 1.079
O -0.802 1.694 1.920
H -2.065 -0.331 0.421
H -1.720 1.026 -0.659

Changing bonds at start, saddle and product (Å; atoms numbered as listed): C5–C8 1.51, 1.96, 2.32; O4–C8 3.00, 2.52, 1.39